Loss of ketene: 12 computed examples (gas phase, no zero-point energy; closed-shell steps only; from a machine-learned potential)

barrier in kcal/mol
O=C(Cl)C[SiH3] | C=C=O.[SiH3]Cl | 32.2 ± 0.4
C[Si](C)(C)CC(=O)Cl | C=C=O.C[Si](C)(C)Cl | 37.1 ± 0.6
C=C(O)C(C)/C(O)=C\O | C/C=C(\O)CO.C=C=O | 43.5 ± 0.4
O=CCC(=O)Cl | C=C=O.O=CCl | 45.5 ± 0.4
C=C(O)C(Cl)/C(C)=C\C | C=C=O.CC/C(C)=C\Cl | 49.8 ± 0.6
C=CO[C@H](C=C)[C@@H](N)[SiH3] | C/C=C\C(N)[SiH3].C=C=O | 51.7 ± 0.6
O=C(O)CC(=O)Cl | C=C=O.O=C(O)Cl | 57.4 ± 0.5
CC#CC(F)C(C)=O | C=C=O.CC=C=CF | 72.6 ± 0.6
O=C(Cl)CBr | C=C=O.ClBr | 77.8 ± 2.1
N#CCCC(=O)Cl | C=C=O.N#CCCl | 98.8 ± 0.5
C=NC(=O)C(CC)C(=C)O | C=C=O.C=NC(=O)CCC | 101.4 ± 0.7
C=C(O)C(=O)C(C)(O)CN | C=C=O.CC(O)(C=O)CN | 102.5 ± 0.7